Computed reactions, easiest found (gas phase, no zero-point energy; products apart; machine-learned potential, ±1.3 kJ/mol)

C=C=C=C(O)CO
→ C=C=CC(=O)CO: barrier 186 kJ/mol, energy change -93 kJ/mol
→ CC#CC(=O)CO: barrier 189 kJ/mol, energy change -89 kJ/mol
→ C=C=CC1(O)CO1: barrier 199 kJ/mol, energy change 4 kJ/mol
→ C=CC#CO.C=O: barrier 210 kJ/mol, energy change 97 kJ/mol
→ C=C1C=C(O)CO1: barrier 312 kJ/mol, energy change -155 kJ/mol
→ C=CC1=C(O)CO1: barrier 348 kJ/mol, energy change -20 kJ/mol

* * *

CC1NC(F)=C1S
→ C/C=C(\S)C(=N)F: barrier 104 kJ/mol, energy change -110 kJ/mol
→ C[C@H]1N[C@@]2(F)S[C@@H]12: barrier 174 kJ/mol, energy change 1 kJ/mol
→ C[C@H]1N[C@]2(F)S[C@H]12: barrier 182 kJ/mol, energy change -2 kJ/mol
→ C[C@H]1N2[C@H](F)[C@@]12S: barrier 301 kJ/mol, energy change 75 kJ/mol